Computed reactions, easiest found (gas phase, no zero-point energy; machine-learned potential)

O=C1CCC[C@@H]1[C@H]1CO1

| product | barrier (kcal/mol) | reaction energy (kcal/mol) |
|---|---|---|
| O=C1CCC/C=C/CO1 | 47.1 ± 0.4 | -0.6 ± 0.4 |
| CC(=O)C1CCCC1=O | 60.0 ± 2.0 | -29.9 ± 0.4 |
| OC1=C(C2CO2)CCC1 | 74.5 ± 0.4 | 10.3 ± 0.4 |
| OC1=CCC[C@@H]1[C@H]1CO1 | 76.4 ± 0.4 | 9.2 ± 0.4 |
| O=C=CCCCC1CO1 | 83.9 ± 0.4 | 22.6 ± 0.4 |
| C=CC/C(O)=C\C1CO1 | 93.5 ± 2.0 | 29.4 ± 0.4 |